Loss of nitrogen, calculated reaction energy and barrier (gas phase, no zero-point energy; products apart; ±2 kJ/mol)

reaction energy, barrier in kJ/mol
C[SiH2]C(=O)C(=N)N=N>>C[SiH2]C(O)=C=N.N#N  -155  78
N=NC1COC1=O>>N#N.OC1=CCO1  -100  97
N=NC1COC1=O>>N#N.O=C=CCO  -169  137
N=NC1COC1=O>>N#N.O=C1CCO1  -238  208